Isomers, calculated energies in eV (gas phase, no zero-point energy; best shapes found; from a machine-learned potential)

CS(=O)(=O)CC(=O)OC/C=C/C(F)F  0.00
C=CC(OC(=O)CS(C)(=O)=O)C(F)F  0.03 ± 0.04
C=CC(O/C(O)=C/S(C)(=O)=O)C(F)F  0.70 ± 0.04
CC1OS(C)(=O)=CC(=O)OC1C(F)F  1.35 ± 0.04
C=CC(OC(=O)CS(=C)(=O)O)C(F)F  1.98 ± 0.04

CC(=N)C(Cl)CF  0.00
C[C@@]1(F)NC[C@@H]1Cl  0.27 ± 0.02
C=C(F)C(Cl)CN  0.30 ± 0.02

C=C/C=C/COC(=O)CCN  0.00
C=CC(C=C)OC(=O)CCN  0.18 ± 0.03
C=CC1(OC(=O)CCN)CC1  0.47 ± 0.03
NCCC(=O)O[C@@H]1[C@@H]2CC[C@@H]21  0.60 ± 0.03

C/C=C/C=O  0.00
C/C=C\C=O  0.11 ± 0.01
C=CCC=O  0.28 ± 0.01
C=C/C=C\O  0.43 ± 0.01
OC1C=CC1  1.01 ± 0.01

C=C1CCNC1  0.00
C=CC(=C)CN  0.31 ± 0.02
NCC1=CCC1  0.71 ± 0.02
C=C1CNC1C  0.79 ± 0.02
C/C=C1/CC1N  1.09 ± 0.02

C=C/C(C=O)=C/CCNC  0.00
C/C=C(/C=O)[C@@H]1C[C@H]1NC  0.04 ± 0.03
C=C[C@@]1(C=O)C[C@@H]1CNC  0.33 ± 0.03